Computed reactions and their energies (gas phase, no zero-point energy; products apart; ±0.6 kcal/mol)

# C=C1C2=NN(O)NNN12

| product | reaction energy (kcal/mol) |
|---|---|
| C=C(C#N)N=N.N=NO | -73.6 |